Calculated reaction energies (electronic energies, gas phase; products apart; machine-learned potential, ±0.03 eV)

reaction, reaction energy (eV)
O/N=C\C(S)(Cl)CF >> Cl.O=N/C=C(/S)CF  1.02
O/N=C\C(S)(Cl)CF >> Cl.O=N/C=C(\S)CF  1.01
O/N=C\C(S)(Cl)CF >> Cl.O/N=C\C(=S)CF  0.57
O/N=C\C(S)(Cl)CF >> O=N/C=C(\Cl)CF.S  1.43
O/N=C\C(S)(Cl)CF >> ON[C@@H]1S[C@@]1(Cl)CF  0.32
O=C(/C(Cl)=N/NS)C(O)CCl >> O=C([C@H](Cl)/N=[NH+]\[S-])[C@@H](O)CCl  0.42
O=C(/C(Cl)=N/NS)C(O)CCl >> O=C(/C(Cl)=[NH+]/N[S-])C(O)CCl  1.02
O=C(/C(Cl)=N/NS)C(O)CCl >> Cl.[O-]C(=C=NN=[SH+])C(O)CCl  1.88
O=C(/C(Cl)=N/NS)C(O)CCl >> O=C1[C@@H](CCl)O[C@]1(Cl)NNS  0.95
O=C(/C(Cl)=N/NS)C(O)CCl >> O.O=C(/C=C\Cl)/C(Cl)=N/NS  0.72
O=C(/C(Cl)=N/NS)C(O)CCl >> O/C(=C(Cl)/N=N/S)C(O)CCl  0.30
C=C1O[C@@H]2S[C@@]1(C)[C@@H]2O >> CC1=C(C)SC(C=O)O1  -0.52
C=C1O[C@@H]2S[C@@]1(C)[C@@H]2O >> C=C1O[C@H](S)[C@@H](O)C1=C  -0.03
C=C1O[C@@H]2S[C@@]1(C)[C@@H]2O >> CC1=C2CS[C@@H](O2)[C@H]1O  1.18
C=C1O[C@@H]2S[C@@]1(C)[C@@H]2O >> C[C@]1([C@H](O)C=S)CC1=O  0.85
C/N=C1/NC(C)S1 >> C/C=[NH+]\C([S-])=N\C  0.69
C/N=C1/NC(C)S1 >> CC=S.CN=C=N  1.06
C/N=C1/NC(C)S1 >> CNC1=NC(C)S1  0.00